Easiest computed reactions found for C=CC#N, by partner (electronic energies, gas phase; reactants and products apart; closed-shell steps only)

| partner | products | barrier (kJ/mol) | reaction energy (kJ/mol) |
|---|---|---|---|
| formaldehyde oxide | C=CC1=NCOO1 | -13 ± 2 | -237 ± 2 |
| ozone | N#CC1COOO1 | 27 ± 3 | -204 ± 3 |
| formonitrile oxide | N#CC1C=NOC1 | 54 ± 2 | -168 ± 2 |
| nitric acid | C=CC(=N)O[N+](=O)[O-] | 85 ± 2 | -7 ± 2 |
| 2-methoxybutadiene | COC1=CCC(C#N)CC1 | 89 ± 3 | -189 ± 3 |
| performic acid | N#CC1CO1.O=CO | 90 ± 2 | -184 ± 2 |
| formic acid | C=CC(=N)OC=O | 96 ± 2 | -8 ± 2 |
| vinyl alcohol | N#CCCCC=O | 103 ± 2 | -145 ± 2 |
| pyrrole | C=CC1=N[C@H]2C=C[C@@H]1N2 | 160 ± 3 | 85 ± 3 |
| hydroxylamine | N#CCCNO | 164 ± 2 | -91 ± 2 |
| ammonia | N#CCCN | 177 ± 1 | -68 ± 1 |
| boron trifluoride | N#CC(CF)B(F)F | 177 ± 2 | 93 ± 2 |
| hydrogen cyanide | C1=CCN=CN=1 | 190 ± 2 | 134 ± 2 |
| methyl hydroperoxide | C=CC(=N)OOC | 203 ± 2 | -50 ± 2 |
| trimethylamine | CC(C#N)CN(C)C | 255 ± 2 | -109 ± 2 |